Isomers by computed energy, kcal/mol (gas phase, no zero-point energy; best shapes found; machine-learned potential)

CN1CNC(Cl)C1 < C=NC(Cl)CNC < CN[C@@H]1[C@H](Cl)N1C
0, 9 ± 1, 23 ± 1

---

C#C/C(=C/N)OC < CO[C]C1=CC1N < C[OH+]C#C/C=C/[NH-]
0, 59 ± 1, 69 ± 1

---

C=C1CCBO1 < B1C[C@@H]2C[C@@H]2O1 < C=C=CCBO < O=C1CBCC1 ≈ C#CCCBO < BOC(=C)C=C < CC1=[O+][BH-]=CC1 < C[C-]1CC[B+]O1
0, 11 ± 1, 21 ± 1, 22 ± 1, 22 ± 1, 26 ± 1, 35 ± 1, 71 ± 2

---

C/C=C/C(=O)CCC < C=CCC(=O)CCC < CCCC1=CC(C)O1
0, 4 ± 1, 25 ± 1

---

CC=C=C(SN)C(C)(C)C < CC=C=C(CC(C)C)SN < C/C=C\[C-]([S+]=N)C(C)(C)C
0, 2 ± 1, 5 ± 1

---

CC(C)(SC=O)C(=O)O < COC(=O)C(C)SC=O < COC(=O)[C@@]1(C)S[C@H]1O < CO/C(O)=C(\C)SC=O
0, 11 ± 1, 17 ± 1, 32 ± 1